Calculated relative energies of isomers, eV (gas phase, no zero-point energy; best shapes found; ±0.014 eV)

COC1CCCC1=N ≈ CCCC(C#N)OC < CO[C@H]1[C]N[C@@H](C)C1
0.00, 0.00, 1.54

---

O=C1OC/C1=C\CO < O=C1OC[C@H]1[C@@H]1CO1 < O=C=C(CO)C1CO1 < OC1=C(C2CO2)CO1
0.00, 0.39, 1.06, 1.75